Loss of ethanol, calculated reaction energy (gas phase, no zero-point energy; products apart; closed-shell steps only; from a machine-learned potential, ±0.6 kcal/mol)

(reaction energy; kcal/mol)
- O=CCC(S)CCO → CCO.O=CCC=S: +22.8
- CCON1CNOC1C → CC1N=CNO1.CCO: -23.9
- CCO[C@@H](CC)[C@@H](O)OCC → CCO.CCOC(C=O)CC: +17.0
- CC(=O)NC(CC=O)CCO → CC(=O)/N=C/CC=O.CCO: +36.0